Isomers by computed energy, kJ/mol (gas phase, no zero-point energy; best shapes found; from a machine-learned potential, ±3 kJ/mol)

| isomer | energy |
|---|---|
| CC1(C)CCC(CN)N1 | 0 |
| CC(C)(N)CC/C=C/N | 40 |
| CCC(C)(C)/N=C/CN | 52 |
| C=C(C)CCC(N)CN | 57 |
| CC1(C)CC[C-](C[NH3+])N1 | 300 |

| isomer | energy |
|---|---|
| NC[C@@]1(P)CC=C[C@@H](P)C1 | 0 |
| P/C=C/C1(P)CCCNC1 | 25 |
| C=CCC(P)/C=C(\P)CN | 84 |
| C=CCC(P)(/C=C/P)CN | 92 |

| isomer | energy |
|---|---|
| CN1SC[C@@H](N)[C@@H](F)S1 | 0 |
| C/N=S1\CC(N)C(F)S1 | 49 |
| C=C(N)C(F)S[NH+](C)[S-] | 121 |

| isomer | energy |
|---|---|
| CS[C@]1(C)C=CN[C@@H]1C | 0 |
| C=C1N[C@H](C)[C@]1(C)SC | 78 |
| C#C[C@@](C)(SC)[C@@H](C)N | 122 |
| CC1NC[C-]2[S+](C)C21C | 230 |

| isomer | energy |
|---|---|
| O=C1C=C(Cl)C(=O)N1 | 0 |
| C=C(N=C=O)C(=O)Cl | 61 |
| C=C(Cl)C(=O)N=C=O | 71 |
| O=C1N=C(O)C=C1Cl | 80 |
| N#COCC(Cl)=C=O | 257 |
| O=C=NC1(O)C=C1Cl | 273 |
| C=C1O/C1=N/C(=O)Cl | 289 |

| isomer | energy |
|---|---|
| COC1(Cl)CSCN1O | 0 |
| CO/C(CSCCl)=N/O | 1 |
| COC1(N(O)Cl)CSC1 | 148 |
| COC(C)(C=S)N(O)Cl | 168 |